Calculated reactions and barriers (electronic energies, gas phase; reactants and products apart; closed-shell steps only; machine-learned potential)

reactant: C=CC(/C(C)=C(/O)[CH3:2])=[N:1]\C
product: C=C/C(=C(\C)C(O)=[CH2:2])[NH:1]C
bonds: broken C2–H3; formed N1–H3
reaction energy: +2.7 ± 0.7 kcal/mol
barrier: 27.4 ± 0.7 kcal/mol

reactant: N1=[N:4][C@H]2O[C@H]2[CH2:3]1.NC1OC1=[C:1]=[S:2]
product: N[C@H]1O/C1=[CH:1]/[S:2][N:4]1N=[CH:3][C@@H]2O[C@@H]21
bonds: broken C3–H5; formed C1–H5, S2–N4
reaction energy: -31.4 ± 0.8 kcal/mol
barrier: 36.3 ± 0.9 kcal/mol

reactant: C=[C:1]=C/N=C(/CC)[OH:2]
product: C=[CH:1]/C=N\C(CC)=[O:2]
bonds: broken O2–H3; formed C1–H3
reaction energy: -21.4 ± 0.6 kcal/mol
barrier: 20.9 ± 0.6 kcal/mol

reactant: CC/C(=[N:3]/C=[C:2]=[CH2:1])[OH:4]
product: CCC([N:3]1C=[C:2]1[CH3:1])=[O:4]
bonds: broken O4–H5; formed C1–H5, C2–N3
reaction energy: +28.1 ± 0.6 kcal/mol
barrier: 46.5 ± 0.6 kcal/mol

reactant: CC/[C:2](O)=N/C=C=[CH2:1]
product: CC[CH:2](O)/N=C\C#[CH:1]
bonds: broken C1–H3; formed C2–H3
reaction energy: +12.9 ± 0.6 kcal/mol
barrier: 54.8 ± 0.6 kcal/mol

reactant: C=C=C/[N:1]=C(\O)[CH2:2]C
product: C=C=C[NH:1]/C(O)=[CH:2]/C
bonds: broken C2–H3; formed N1–H3
reaction energy: +12.0 ± 0.6 kcal/mol
barrier: 69.1 ± 0.6 kcal/mol

reactant: CCN(C)C([CH2:1]CC)=[S:2]
product: CCN(C)/C(=[CH:1]/CC)[SH:2]
bonds: broken C1–H3; formed S2–H3
reaction energy: +19.2 ± 0.6 kcal/mol
barrier: 59.7 ± 0.6 kcal/mol

reactant: CCC[C:1](=S)[N:2](CC)[CH3:3]
product: CCC[CH:1]=S.CC[N:2]=[CH2:3]
bonds: broken C1–N2, C3–H4; formed C1–H4
reaction energy: +36.4 ± 0.6 kcal/mol
barrier: 85.5 ± 0.6 kcal/mol

reactant: CCC[C:1](=[S:2])[N:3](C)[CH2:4]C
product: C/[N:3]=[CH:4]/C.CCC[C:1][SH:2]
bonds: broken C1–N3, C4–H5; formed S2–H5
reaction energy: +78.6 ± 0.6 kcal/mol
barrier: 95.5 ± 0.6 kcal/mol

reactant: CCN([C:2](=S)[CH2:1]CC)[CH3:3]
product: CCN1[C:2](=S)[CH2:3]1.CC[CH3:1]
bonds: broken C1–C2, C3–H4; formed C1–H4, C2–C3
reaction energy: +46.1 ± 0.6 kcal/mol
barrier: 104.2 ± 2.1 kcal/mol

reactant: C[N+](C)=[C:1]1C=CC([BH2-:2]C)N1
product: CN(C)[C@@H:1]1C=C[C@@H]([BH:2]C)N1
bonds: broken B2–H3; formed C1–H3
reaction energy: +4.7 ± 0.7 kcal/mol
barrier: 34.4 ± 0.7 kcal/mol

reactant: O=[CH:1][C:2]1=C(Br)[CH2:3]1
product: O=[C:1]=[C:2]=C(Br)[CH3:3]
bonds: broken C1–H4, C2–C3; formed C3–H4
reaction energy: -25.6 ± 0.4 kcal/mol
barrier: 54.1 ± 2.0 kcal/mol

reactant: BrC1=C(C=[O:1])[CH2:2]1
product: BrC1=[CH:2]C/1=C\[OH:1]
bonds: broken C2–H3; formed O1–H3
reaction energy: +17.8 ± 0.4 kcal/mol
barrier: 58.3 ± 0.4 kcal/mol

reactant: Br[C:2]1=C(C=[O:1])C1
product: Br[C:2]12CC1=C[O:1]2
bonds: formed O1–C2
reaction energy: +50.1 ± 0.4 kcal/mol
barrier: 64.4 ± 0.5 kcal/mol

reactant: O=[CH:1]C1=C(Br)[CH2:2]1
product: O=[C:1]=C1C(Br)=[CH:2]1.[H:3][H:4]
bonds: broken C1–H3, C2–H4; formed H3–H4
reaction energy: +53.7 ± 0.4 kcal/mol
barrier: 72.5 ± 0.4 kcal/mol

reactant: C[C@@H]1CC(=[CH2:1])[C@H:2]([Cl:3])C1
product: CC1CC([CH2:1][Cl:3])=[CH:2]C1
bonds: broken C2–Cl3; formed C1–Cl3
reaction energy: -1.2 ± 0.6 kcal/mol
barrier: 48.2 ± 0.6 kcal/mol

reactant: C=C1C[C@@H](C)[CH2:1][C@H:2]1[Cl:3]
product: C=C1CC(C)[CH:1]=[CH:2]1.[ClH:3]
bonds: broken C1–H4, C2–Cl3; formed Cl3–H4
reaction energy: +13.9 ± 0.6 kcal/mol
barrier: 49.5 ± 0.6 kcal/mol

reactant: Cl[C@@H]1C[C@H:3]([CH3:4])[CH2:2]C1=[CH2:1]
product: ClC(C[CH:3]=[CH2:4])C([CH3:1])=[CH2:2]
bonds: broken C2–C3, C4–H5; formed C1–H5
reaction energy: +16.2 ± 0.6 kcal/mol
barrier: 67.3 ± 0.6 kcal/mol

reactant: C[C@@H:3]1[CH2:2]C(=[CH2:1])[C@H](Cl)[CH2:4]1
product: C/[CH:3]=[CH:4]/C(Cl)C([CH3:1])=[CH2:2]
bonds: broken C2–C3, C4–H5; formed C1–H5
reaction energy: +14.9 ± 0.6 kcal/mol
barrier: 82.9 ± 2.1 kcal/mol

reactant: Cl[C@@H]1C[C@H]([CH3:3])C[C:2]1=[CH2:1]
product: Cl[C@@H]1C[C@H]2C[C@:2]1([CH3:1])[CH2:3]2
bonds: broken C3–H4; formed C1–H4, C2–C3
reaction energy: +6.8 ± 0.6 kcal/mol
barrier: 98.6 ± 0.6 kcal/mol

reactant: CC(CC(=[O:1])[O:2][CH2:3][NH2:4])NS
product: CC(CC([OH:1])=[O:2])NS.[CH2:3]=[NH:4]
bonds: broken O2–C3, N4–H5; formed O1–H5
reaction energy: +18.1 ± 0.7 kcal/mol
barrier: 29.5 ± 0.7 kcal/mol

reactant: CC(C[C:1](=O)[O:2]CN)[NH:3]S
product: CC1C[C:1](=O)[N:3]1S.NC[OH:2]
bonds: broken C1–O2, N3–H4; formed C1–N3, O2–H4
reaction energy: +22.7 ± 0.7 kcal/mol
barrier: 64.8 ± 0.7 kcal/mol

reactant: NCOC([CH2:3][CH:2](NS)[CH3:1])=[O:4]
product: NCOC(=[CH2:3])[OH:4].SN[CH:2]=[CH2:1]
bonds: broken C1–H5, C2–C3; formed O4–H5
reaction energy: +47.6 ± 0.7 kcal/mol
barrier: 68.1 ± 0.7 kcal/mol

reactant: NCOC(=O)C[CH:2]([CH3:1])[NH:3]S
product: NCOC(=O)C[CH:2]=[CH2:1].S[NH2:3]
bonds: broken C1–H4, C2–N3; formed N3–H4
reaction energy: +21.4 ± 0.7 kcal/mol
barrier: 77.3 ± 0.7 kcal/mol